Isomers by computed energy, kcal/mol (gas phase, no zero-point energy; best shapes found; machine-learned potential, ±0.4 kcal/mol)

| isomer | energy |
|---|---|
| N#C/C=N\CCl | 0.0 |
| C=NC(Cl)C#N | 1.8 |
| N=C=C/N=C/Cl | 18.5 |